Isomers, calculated energies in kcal/mol (electronic energies, gas phase; best shapes found; machine-learned potential, ±0.6 kcal/mol)

| isomer | energy |
|---|---|
| CC(=O)C(=O)C(C)Cl | 0.0 |
| C=C(O)C(=O)CCCl | 3.5 |
| C=C(O)C(=O)C(C)Cl | 4.8 |
| C=C(O)/C(O)=C(/C)Cl | 18.9 |
| C[C@H](Cl)[C@]1(O)CC1=O | 35.8 |
| C[C@H](Cl)[C@@]1(O)CC1=O | 36.5 |

| isomer | energy |
|---|---|
| C=C(F)C(=N)C(=C=O)OC | 0.0 |
| COC(=C=O)C1=C(F)CN1 | 26.3 |
| CO/C(C=O)=C1/N2CC12F | 39.2 |

| isomer | energy |
|---|---|
| C=C1NC=C(C(N)N)N1 | 0.0 |
| N#CCN/C=C\C(N)N | 4.0 |
| C=C=NC(C=N)C(N)N | 23.4 |
| C=C=N[C@@H]1[C@@H](N)N[C@H]1N | 29.1 |

| isomer | energy |
|---|---|
| CC(=S)OC(C)(C)CN | 0.0 |
| CC(=S)CC(C)(O)CN | 0.9 |
| C[C@]1(CN)C[C@@](C)(S)O1 | 8.0 |

| isomer | energy |
|---|---|
| C[SiH2]/C(S)=C(/C)N | 0.0 |
| C[SiH2]C(S)C(C)=N | 0.8 |
| C[SiH2][C@H]1S[C@@]1(C)N | 1.1 |
| [CH2-]/C([NH3+])=C(\S)[SiH2]C | 51.5 |

| isomer | energy |
|---|---|
| NC(=S)CO | 0.0 |
| N=C(S)CO | 12.4 |
| NC1(O)CS1 | 13.3 |
| N/C(S)=C\O | 13.7 |
| NC1(S)CO1 | 29.1 |
| [NH3+]C1([S-])CO1 | 52.3 |